[R]CC(O)O (loss of formic acid): calculated barriers against R (electronic energies, gas phase; products apart; closed-shell steps only; lowest routes found; from a machine-learned potential)

R = methoxymethyl: COCCC(O)O → CCOC.O=CO

| R | barrier (kJ/mol) | reaction energy (kJ/mol) |
|---|---|---|
| cyano | 291 ± 2 | -3 ± 2 |
| trimethylsilyl | 321 ± 2 | 0 ± 2 |
| silyl | 328 ± 2 | -4 ± 1 |
| ethynyl | 329 ± 1 | 2 ± 1 |
| trifluoromethyl | 329 ± 2 | -11 ± 2 |
| 4-pyridyl | 332 ± 3 | 6 ± 3 |
| 4-cyanophenyl | 332 ± 4 | 7 ± 4 |
| 4-chlorophenyl | 335 ± 3 | 9 ± 3 |
| 4-(trifluoromethyl)phenyl | 336 ± 4 | 7 ± 4 |
| 2-furyl | 337 ± 2 | 4 ± 2 |
| 4-fluorophenyl | 339 ± 3 | 9 ± 3 |
| 2-thienyl | 340 ± 3 | 9 ± 3 |
| isopropyl | 345 ± 1 | 3 ± 1 |
| cyclobutyl | 345 ± 1 | 6 ± 1 |
| cyclopropyl | 345 ± 1 | 6 ± 1 |
| mercapto | 346 ± 1 | 17 ± 1 |
| ethyl | 346 ± 1 | 5 ± 1 |
| difluoromethyl | 347 ± 2 | 2 ± 2 |
| methyl | 347 ± 1 | 5 ± 1 |
| cyanomethyl | 348 ± 2 | 6 ± 2 |
| fluoromethyl | 349 ± 2 | 7 ± 2 |
| allyl | 349 ± 1 | 6 ± 1 |
| methylthio | 350 ± 2 | 15 ± 2 |
| trifluoromethoxy | 352 ± 3 | 6 ± 3 |
| methoxymethyl | 353 ± 1 | 16 ± 1 |
| propargyl | 353 ± 1 | 6 ± 1 |
| hydroxymethyl | 353 ± 1 | 12 ± 1 |
| methoxy | 355 ± 1 | 14 ± 1 |
| acetoxy | 360 ± 1 | 13 ± 1 |
| amino | 361 ± 2 | 27 ± 1 |
| aminomethyl | 365 ± 2 | 22 ± 2 |